Loss of acetone, calculated (electronic energies, gas phase; closed-shell steps only; ±0.6 kcal/mol)

(barrier; kcal/mol)
- C=C(C)OC(O)(F)CC → CC(C)=O.CCC(=O)F: 28.4
- C=C(C)ON(C)C → C=NC.CC(C)=O: 29.6
- C=C(C)NOC(C)C → CC(C)=N.CC(C)=O: 33.2
- CO/C(C)=N\C(C)(C)O → CC(C)=O.COC(C)=N: 43.9
- C=C(C)OC(O)(F)CC → C/C=C(\O)F.CC(C)=O: 53.0
- C=C(C)OC(O)(F)CC → C/C=C(/O)F.CC(C)=O: 53.8
- CC(=O)O/C=C/C(C)(C)O → C=COC(C)=O.CC(C)=O: 82.8